Calculated reactions (gas phase, no zero-point energy; closed-shell steps only)

CCCC(C)NCOC
* C=NC(C)CCC.CO, Ea = 56.5 ± 0.7 kcal/mol  (loss of methanol)
* C=NC(C)CCC.C=O.[H][H], Ea = 72.4 ± 0.6 kcal/mol
* C.CCC/C=N/COC, Ea = 84.8 ± 2.1 kcal/mol  (loss of methane)
* C.CCCC(C)NC=O, Ea = 88.6 ± 2.1 kcal/mol  (loss of methane)
* C/C=N/COC.CCC, Ea = 100.3 ± 0.6 kcal/mol
* CCC(C)CNCOC, Ea = 118.0 ± 0.7 kcal/mol

---

CP1N=CCC1CSN
* CP1N[C@@H]2C[C@H]1CSN2, Ea = 44.4 ± 0.7 kcal/mol
* C=PC(CC=N)CSN, Ea = 64.8 ± 0.7 kcal/mol
* C.NSCC1C=CN=P1, Ea = 67.6 ± 0.6 kcal/mol  (loss of methane)
* C/P=N/CC/C=C/SN, Ea = 69.9 ± 2.1 kcal/mol

---

CC#CC1(NOC)CO1
* CC#C/C(CO)=N\OC, Ea = 29.5 ± 0.6 kcal/mol
* C=C=C=C(CO)NOC, Ea = 49.0 ± 0.6 kcal/mol
* C=[O+][C-](C#CC)NOC, Ea = 54.0 ± 2.1 kcal/mol  (ring opening)
* CC#C/C(CO)=N/OC, Ea = 54.3 ± 0.6 kcal/mol
* CC#CC(=N)OCOC, Ea = 62.0 ± 2.1 kcal/mol

---

c1csc(C2CSCS2)c1
* S=CSC/C=C1\CC=CS1, Ea = 52.2 ± 0.7 kcal/mol
* [S-]CSC/C=C1/C=CC=[S+]1, Ea = 57.7 ± 2.1 kcal/mol  (ring opening)
* [CH2-][S+]1SCC1c1cccs1, Ea = 68.7 ± 2.2 kcal/mol  ([1,2] shift of a group)
* C=S.c1csc(C2CS2)c1, Ea = 75.3 ± 2.1 kcal/mol
* S=CSC/C=C1\C=CCS1, Ea = 81.6 ± 0.8 kcal/mol
* C=C=CC(=S)C1CSCS1, Ea = 107.4 ± 0.7 kcal/mol

---

CN/C=C(\C=N)OCSC
* C/N=C/C(=C\N)OCSC, Ea = 8.7 ± 0.7 kcal/mol  ([1,5] hydrogen shift)

---

C=CPC1COC(N)=CS1
* C=CPC=C.NC(=O)C=S, Ea = 40.2 ± 0.7 kcal/mol  (retro-[4+2] cycloaddition)
* C=CPC1COC(=N)CS1, Ea = 57.4 ± 0.7 kcal/mol  ([1,3] hydrogen shift)
* C=CPC(CO)SC=C=N, Ea = 63.8 ± 0.7 kcal/mol